Easiest calculated reactions found for N#CCC(=O)O, by partner (electronic energies, gas phase; relative to separate molecules; from a machine-learned potential, ±3 kJ/mol)

| partner | products | barrier (kJ/mol) | reaction energy (kJ/mol) |
|---|---|---|---|
| methanethiol | CSC(O)(O)CC#N | 164 | -2 |
| hydrazoic acid | [N-]=[N+]=NC(=N)CC(=O)O | 96 | -45 |
| 1-methoxybutadiene | CO[C@@H]1C=CC[C@](O)(CC#N)O1 | 118 | -76 |
| N,N-dimethylvinylamine | CN(C)CCOC(=O)CC#N | 183 | -50 |
| formaldehyde oxide | N#CCC1(O)OCOO1 | -20 | -187 |